Calculated reaction energies (gas phase, electronic energies; reactants and products apart; closed-shell steps only; from a machine-learned potential)

**CC(S)(CN)ON**

| product | reaction energy (kcal/mol) | kind |
|---|---|---|
| C/C(S)=C\N.[NH3+][O-] | 39.7 ± 0.5 |  |
| C=C(CN)ON.S | 23.5 ± 0.5 | loss of hydrogen sulfide |
| CC(=S)CN.NO | 17.4 ± 0.5 |  |
| C=C(S)CN.NO | 19.6 ± 0.5 |  |
| CC(=S)ON.CN | 12.0 ± 0.5 | loss of methylamine |


**CC(O)C(=O)S.FC#CCCBr**

| product | reaction energy (kcal/mol) | kind |
|---|---|---|
| CC(O)C(=S)O/C(F)=C/CCBr | -41.8 ± 0.8 | addition |


**C=C(N)C1(N)NP1**

| product | reaction energy (kcal/mol) | kind |
|---|---|---|
| C=C(N)[C-](N)[NH+]=P | -1.7 ± 0.6 | ring opening |


**CNC=C=CC(C)C**

| product | reaction energy (kcal/mol) | kind |
|---|---|---|
| C/N=C/C=C\C(C)C | -18.7 ± 0.6 | [1,3] hydrogen shift |
| C#CCNC.C=CC | 30.5 ± 0.6 | loss of propene |
| C/C(C=N)=C\C(C)C | -26.8 ± 0.6 | [1,3] shift of a group |


**CC/C(=C/O)C(C)O**

| product | reaction energy (kcal/mol) | kind |
|---|---|---|
| C/C=C(/C=O)CC.O | 2.6 ± 0.3 | loss of water |
| C.CC/C(C=O)=C\O | 6.6 ± 0.3 | loss of methane |
| CC[C@H](C=O)[C@@H](C)O | -5.2 ± 0.3 | [1,3] hydrogen shift |


**C=C(C#CNC)C(=O)OC**

| product | reaction energy (kcal/mol) | kind |
|---|---|---|
| CN=C=C=C(C)C(=O)OC | -1.4 ± 0.7 | [1,5] hydrogen shift |
| C=C(C(=O)OC)C1=CN1C | 32.3 ± 0.7 |  |


**C=C(O)Br.CC(=C=O)CP**

| product | reaction energy (kcal/mol) | kind |
|---|---|---|
| CC(CP)C(=O)CC(=O)Br | -47.3 ± 0.7 | addition |
| C/C(=C\P)C(=O)CC(O)Br | -34.8 ± 0.7 | addition |
| CC(C=O)(CP)CC(=O)Br | -44.0 ± 0.7 | addition |


**CC(C)NCN**

| product | reaction energy (kcal/mol) | kind |
|---|---|---|
| C=NC(C)C.N | 11.3 ± 0.4 | loss of ammonia |
| C=CC.NCN | 19.6 ± 0.4 | loss of propene |
| CC(C)N[C]N.[H][H] | 44.0 ± 0.4 | loss of hydrogen |
| C.C/C=N/CN | 14.4 ± 0.4 | loss of methane |
| C.C/C=N\CN | 16.2 ± 0.4 | loss of methane |
| CC(C)=NCN.[H][H] | 26.6 ± 0.4 | loss of hydrogen |


**CC/N=C(/N)OC**

| product | reaction energy (kcal/mol) | kind |
|---|---|---|
| CCNC(=N)OC | -6.1 ± 0.5 | [1,3] hydrogen shift |
| C.C/C=N/C(N)=O | -14.6 ± 0.5 | loss of methane |


**CC(C)(N)C([SiH3])C=S**

| product | reaction energy (kcal/mol) | kind |
|---|---|---|
| CC(C)(N)C1CS[SiH2]1 | -26.1 ± 0.6 |  |
| CC1(C)NSCC1[SiH3] | -6.1 ± 0.6 |  |


**N[C@]1(F)O[C@H]1Cl.OC1CP1O**

| product | reaction energy (kcal/mol) | kind |
|---|---|---|
| C=CO.N[C@@](O)(F)[C@H](Cl)P=O | -30.1 ± 0.8 |  |


**CC(C)C(C)(C)O**

| product | reaction energy (kcal/mol) | kind |
|---|---|---|
| C=C(C)C(C)C.O | 14.7 ± 0.3 | loss of water |
| CC(C)=C(C)C.O | 14.1 ± 0.3 | loss of water |
| C.CC(=O)C(C)C | 6.7 ± 0.3 | loss of methane |
| CC(C)=O.CCC | 9.5 ± 0.3 | loss of acetone |